Loss of ammonia, calculated (gas phase, electronic energies; products apart; closed-shell steps only; ±3 kJ/mol)

reaction energy in kJ/mol
- CC(=O)/C=C/C(N)N → CC(=O)/C=C/C=N.N: 49
- C/N=C\C(C)CN → C=C(C)/C=N\C.N: 55
- N/C=N/CCCO → N.[C-]#[N+]CCCO: 108
- CC[C@]1(C)N[C@H]1N → CCC1(C)C=N1.N: 105
- CC(COSF)C(C)(C)N → CC(C)=C(C)COSF.N: 65
- CP(N)C(F)(Br)OC=S → C=PC(F)(Br)OC=S.N: 157
- CCC(=O)C(=O)C(N)O → CCC(=O)C(=O)C=O.N: 81
- CC(=N)C(C)(C)C(C)(C)N → C=C(C)C(C)(C)C(C)=N.N: 56
- C=C(N)/C(NN)=C(/N)F → C=C(N)C(=N)C(=N)F.N: -77
- C[C@](O)(F)[C@@H](CN)PN → C=C(PN)C(C)(O)F.N: 49